Calculated relative energies of isomers, kJ/mol (gas phase, electronic energies; best shapes found; from a machine-learned potential, ±3 kJ/mol)

| isomer | energy |
|---|---|
| C[C@]1(F)ONCC[C@@]1(C)N | 0 |
| C=NOC(C)(F)C(C)(C)N | 33 |
| CCNOC(C)(F)C(C)=N | 49 |
| CC(=N)CCNOC(C)F | 75 |
| C=C(F)C(C)(N)CCNO | 85 |

| isomer | energy |
|---|---|
| CSc1cc(=O)cc(C)o1 | 0 |
| CC#CC(=O)CC(=O)SC | 107 |
| CC#CC(=O)/C=C(\O)SC | 116 |
| CC#C/C(O)=C/C(=O)SC | 124 |
| C=C=C=C(O)CC(=O)SC | 175 |
| C=C(OC(C)=C=C=O)SC | 202 |

| isomer | energy |
|---|---|
| C#CCC(=O)CC(=O)c1ccc(F)cc1 | 0 |
| O=C1C=C=CC(O)(c2ccc(F)cc2)C1 | 84 |
| O=C1C=C=CC2(C=CC(F)=CC2)C(=O)C1 | 112 |

| isomer | energy |
|---|---|
| OCCC1=NSCCO1 | 0 |
| OCCSC1=NOCC1 | 121 |
| C1CC2(NO1)OCCS2 | 123 |
| SCCOC1=NOCC1 | 140 |
| C=CSC1(O)CCON1 | 177 |

| isomer | energy |
|---|---|
| C[C@]1(C=O)CC[C@H](Cl)O1 | 0 |
| C[C@]1(CO)C=C[C@H](Cl)O1 | 40 |
| C[C@@]12O[C@@H](Cl)C[C@@H]1[C@H]2O | 88 |
| C=C1[C@H](O)[C@H]1C[C@@H](O)Cl | 182 |
| CC1=C(O)[C@H]1C[C@@H](O)Cl | 201 |

| isomer | energy |
|---|---|
| FCOC1COCN1 | 0 |
| C=NC(CO)OCF | 40 |
| COC/N=C\OCF | 55 |